Computed reactions, easiest found (gas phase, no zero-point energy; reactants and products apart; closed-shell steps only)

O/N=C\Cc1ccccc1
* O=N[C@@H]1C[C@@]12C=CC=CC2, Ea = 255 ± 3 kJ/mol   reaction energy 222 ± 3 kJ/mol
* O/N=C\[C@H]1[C@@H]2C=CC=C[C@@H]21, Ea = 324 ± 9 kJ/mol   reaction energy 145 ± 3 kJ/mol
* ON[C]Cc1ccccc1, Ea = 327 ± 3 kJ/mol   reaction energy 168 ± 3 kJ/mol

---

CCC/C(CN)=C(\C)O
* C=C(CCC)C(C)=O.N, Ea = 121 ± 3 kJ/mol   reaction energy 20 ± 3 kJ/mol
* C.CCCC(=C=O)CN, Ea = 396 ± 3 kJ/mol   reaction energy 84 ± 3 kJ/mol

---

CC12[NH2+][BH-]1C2C(=O)Cl
* C/C(BN)=C\C(=O)Cl, Ea = 76 ± 2 kJ/mol   reaction energy -177 ± 2 kJ/mol
* C/C(BN)=C/C(=O)Cl, Ea = 151 ± 2 kJ/mol   reaction energy -179 ± 2 kJ/mol

---

C1OP1.FC[BH-]1C[SH+]1
* C=O.FC[BH-]1C[SH+]P1, Ea = 62 ± 2 kJ/mol   reaction energy 34 ± 2 kJ/mol